Calculated reactions, lowest barriers found (gas phase, no zero-point energy; reactants and products apart; closed-shell steps only; machine-learned potential)

Reactant: C[C@@]12C[C@]1(F)[C@@H](N)O2
Product: CC(=O)C/C(F)=C/N
Barrier: 1.29 ± 0.02 eV
Reaction energy: -1.49 ± 0.02 eV

Reactant: C[C@@]12C[C@]1(F)[C@@H](N)O2
Product: C[C@@]1(O)C[C@]1(F)C=N
Barrier: 1.55 ± 0.02 eV
Reaction energy: -0.72 ± 0.03 eV

Reactant: C[C@@]12C[C@]1(F)[C@@H](N)O2
Product: C[C@@]1(OC=N)C[C@H]1F
Barrier: 2.78 ± 0.03 eV
Reaction energy: -0.57 ± 0.02 eV

Reactant: C[C@@]12C[C@]1(F)[C@@H](N)O2
Product: CC1=C[C@]1(F)[C@@H](N)O
Barrier: 3.14 ± 0.02 eV
Reaction energy: 0.00 ± 0.02 eV

Reactant: C[C@@]12C[C@]1(F)[C@@H](N)O2
Product: C=C1C[C@]1(F)[C@@H](N)O
Barrier: 3.20 ± 0.02 eV
Reaction energy: -0.02 ± 0.02 eV

Reactant: C=C1C(OC=O)=NC1C
Product: C=C=C(/N=C/C)OC=O
Barrier: 1.78 ± 0.03 eV
Reaction energy: 0.58 ± 0.03 eV

Reactant: C=C1C(OC=O)=NC1C
Product: C/C=C(\C#N)COC=O
Barrier: 3.26 ± 0.03 eV
Reaction energy: -1.11 ± 0.03 eV

Reactant: C=C1C(OC=O)=NC1C
Product: C/C=C(/C#N)COC=O
Barrier: 3.29 ± 0.03 eV
Reaction energy: -1.03 ± 0.03 eV

Reactant: C=C1C(OC=O)=NC1C
Product: CC1=NC(OC=O)=C1C
Barrier: 3.98 ± 0.03 eV
Reaction energy: 1.30 ± 0.03 eV

Reactant: CC1=C([SiH3])CCC=C1
Product: CC1=CC=CCC1[SiH3]
Barrier: 1.92 ± 0.02 eV
Reaction energy: -0.02 ± 0.02 eV

Reactant: CC1=C([SiH3])CCC=C1
Product: CC1=CCCC=C1[SiH3]
Barrier: 1.93 ± 0.02 eV
Reaction energy: -0.04 ± 0.02 eV

Reactant: CC1=C([SiH3])CCC=C1
Product: CC1=CC[C@@H]2C[C@]12[SiH3]
Barrier: 2.71 ± 0.02 eV
Reaction energy: 0.39 ± 0.02 eV

Reactant: CC1=C([SiH3])CCC=C1
Product: CC1=C[C@@H]2C[C@@H]2[C@@H]1[SiH3]
Barrier: 2.84 ± 0.02 eV
Reaction energy: 0.50 ± 0.02 eV

Reactant: CC1=C([SiH3])CCC=C1
Product: C[C@@H]1[C@H]2C=CC[C@@]12[SiH3]
Barrier: 3.24 ± 0.03 eV
Reaction energy: 0.53 ± 0.02 eV

Reactant: CC1=C([SiH3])CCC=C1
Product: C[C@@]12C=CCC[C@@H]1[SiH2]2
Barrier: 3.27 ± 0.03 eV
Reaction energy: 0.53 ± 0.03 eV

Reactant: CC1=C([SiH3])CCC=C1
Product: CC1=CC(C)C=C1[SiH3]
Barrier: 4.33 ± 0.03 eV
Reaction energy: -0.04 ± 0.02 eV

Reactant: C=C/C(C#CNC)=C\C
Product: C=CC(=C=C=NC)CC
Barrier: 2.82 ± 0.03 eV
Reaction energy: -0.03 ± 0.03 eV

Reactant: C=C/C(C#CNC)=C\C
Product: C=CC(=C=CNC)C=C
Barrier: 2.94 ± 0.03 eV
Reaction energy: 0.02 ± 0.03 eV

Reactant: CC[C@@H]1O[C@]1(C)CC(C)C
Product: CCC(=O)C(C)CC(C)C
Barrier: 2.60 ± 0.09 eV
Reaction energy: -0.95 ± 0.02 eV

Reactant: CC[C@@H]1O[C@]1(C)CC(C)C
Product: C=C(CC(C)C)C(O)CC
Barrier: 2.67 ± 0.02 eV
Reaction energy: -0.25 ± 0.02 eV

Reactant: CC[C@@H]1O[C@]1(C)CC(C)C
Product: CCC(C)(C=O)CC(C)C
Barrier: 2.69 ± 0.09 eV
Reaction energy: -0.66 ± 0.02 eV

Reactant: CC[C@@H]1O[C@]1(C)CC(C)C
Product: C/C=C/C(C)(O)CC(C)C
Barrier: 2.81 ± 0.02 eV
Reaction energy: -0.24 ± 0.02 eV

Reactant: CC[C@@H]1O[C@]1(C)CC(C)C
Product: C/C=C\C(C)(O)CC(C)C
Barrier: 2.99 ± 0.02 eV
Reaction energy: -0.13 ± 0.02 eV

Reactant: CCO/C(O)=C(\N)OCN
Product: C=N.CCOC(O)C(N)=O
Barrier: 1.35 ± 0.03 eV
Reaction energy: -0.46 ± 0.03 eV

Reactant: CCO/C(O)=C(\N)OCN
Product: CCO.NCOC(N)=C=O
Barrier: 2.09 ± 0.03 eV
Reaction energy: 1.14 ± 0.03 eV

Reactant: CCO/C(O)=C(\N)OCN
Product: C=N.CCO/C(O)=C(\N)O
Barrier: 2.50 ± 0.03 eV
Reaction energy: 0.81 ± 0.03 eV

Reactant: CCO/C(O)=C(\N)OCN
Product: CCO/C(O)=C(\[NH-])[OH+]CN
Barrier: 2.82 ± 0.03 eV
Reaction energy: 2.71 ± 0.03 eV

Reactant: COC1(N)N=C(C)CS1
Product: COC(=N)/N=C(/C)CS
Barrier: 1.62 ± 0.03 eV
Reaction energy: 0.33 ± 0.03 eV

Reactant: COC1(N)N=C(C)CS1
Product: C=O.CC1CSC(N)=N1
Barrier: 1.88 ± 0.03 eV
Reaction energy: 0.37 ± 0.03 eV

Reactant: COC1(N)N=C(C)CS1
Product: COc1nc(C)cs1.N
Barrier: 2.03 ± 0.03 eV
Reaction energy: -0.01 ± 0.03 eV

Reactant: COC1(N)N=C(C)CS1
Product: CO.Cc1csc(N)n1
Barrier: 2.11 ± 0.03 eV
Reaction energy: 0.02 ± 0.03 eV

Reactant: COC1(N)N=C(C)CS1
Product: CC1=NC(=N)SC1.CO
Barrier: 2.26 ± 0.03 eV
Reaction energy: 0.47 ± 0.03 eV

Reactant: COC1(N)N=C(C)CS1
Product: COC(=N)SCC(C)=N
Barrier: 2.63 ± 0.03 eV
Reaction energy: 0.42 ± 0.03 eV

Reactant: COC1(N)N=C(C)CS1
Product: C=C1CSC(N)(OC)N1
Barrier: 3.13 ± 0.03 eV
Reaction energy: 0.35 ± 0.03 eV

Reactant: CS[C@@H](C)[C@H]1N[C@H]1C
Product: C[CH-]/[NH+]=C/C(C)SC
Barrier: 2.17 ± 0.03 eV
Reaction energy: 0.89 ± 0.02 eV

Reactant: CS[C@@H](C)[C@H]1N[C@H]1C
Product: C=C[C@H](N)[C@H](C)SC
Barrier: 3.10 ± 0.02 eV
Reaction energy: -0.30 ± 0.02 eV

Reactant: C=C=CC(C)C(O)=S
Product: C=C=CC(C)C(=O)S
Barrier: 1.29 ± 0.03 eV
Reaction energy: -0.10 ± 0.02 eV

Reactant: C=C=CC(C)C(O)=S
Product: C=C1S[C@]2(O)[C@H](C)[C@H]12
Barrier: 1.52 ± 0.09 eV
Reaction energy: 0.44 ± 0.02 eV

Reactant: C=C=CC(C)C(O)=S
Product: C=C/C=C/C.O=C=S
Barrier: 1.68 ± 0.02 eV
Reaction energy: -1.04 ± 0.02 eV

Reactant: C=C=CC(C)C(O)=S
Product: C#CCS/C(O)=C\C
Barrier: 1.86 ± 0.02 eV
Reaction energy: 0.82 ± 0.02 eV

Reactant: C=C=CC(C)C(O)=S
Product: C#C[C@@H]1[C@H](C)[C@]1(O)S
Barrier: 2.19 ± 0.02 eV
Reaction energy: 1.03 ± 0.02 eV

Reactant: C=C=CC(C)C(O)=S
Product: CC1=CC(C)C(=S)O1
Barrier: 2.34 ± 0.03 eV
Reaction energy: -1.14 ± 0.03 eV

Reactant: C=C=CC(C)C(O)=S
Product: CC1=CC(C)C(=O)S1
Barrier: 2.41 ± 0.02 eV
Reaction energy: -1.72 ± 0.02 eV

Reactant: CCSC(=O)S.O=C1C=NO1
Product: CCSC(=O)SC1(O)C=NO1
Barrier: 1.51 ± 0.03 eV
Reaction energy: -0.21 ± 0.03 eV

Reactant: C=C=C(C#N)OCCC
Product: CC#CC#N.CCC=O
Barrier: 2.13 ± 0.03 eV
Reaction energy: -0.04 ± 0.03 eV

Reactant: C=C=C(C#N)OCCC
Product: C=C(CCC)C(=O)C#N
Barrier: 2.95 ± 0.03 eV
Reaction energy: -1.46 ± 0.03 eV

Reactant: C=C=C(C#N)OCCC
Product: C=C=C(O)C#N.C=CC
Barrier: 2.96 ± 0.03 eV
Reaction energy: 0.76 ± 0.03 eV

Reactant: C=C=C(C#N)OCCC
Product: C=C=C=C=N.CCC=O
Barrier: 2.97 ± 0.03 eV
Reaction energy: 1.39 ± 0.03 eV

Reactant: C=C=C(C#N)OCCC
Product: C=C=C1[C]NC(CC)O1
Barrier: 3.59 ± 0.03 eV
Reaction energy: 1.15 ± 0.03 eV

Reactant: CC[C@@H]1SC(F)=CC(=O)[C@@H]1C
Product: C/C=C/C(C)C(=O)CC(F)=S
Barrier: 2.58 ± 0.03 eV
Reaction energy: 0.74 ± 0.03 eV